Lowest calculated barriers found (gas phase, no zero-point energy; products apart; closed-shell steps only)

{"reactant": "COC(=O)/C=C/C=C/N", "reactions_kcal_mol": [{"product": "COC(=O)[C@@H]1C=C[C@H]1N", "barrier": 38.0, "reaction_energy": 19.8, "error": 0.6, "type": "ring closure (ring of 4)"}, {"product": "COC(=O)/C=C/CC=N", "barrier": 66.3, "reaction_energy": 6.6, "error": 0.6, "type": "[1,3] hydrogen shift"}, {"product": "COC(O)=C=C/C=C/N", "barrier": 76.3, "reaction_energy": 48.3, "error": 0.6, "type": "[1,3] hydrogen shift"}, {"product": "CO.N/C=C/C=C=C=O", "barrier": 85.0, "reaction_energy": 54.8, "error": 0.6, "type": "loss of methanol"}, {"product": "CO/C(O)=C/C=C=CN", "barrier": 96.2, "reaction_energy": 41.6, "error": 0.6, "type": "[1,5] hydrogen shift"}]}

{"reactant": "C[Si](C)(C)/C=C\\C=C\\N", "reactions_kcal_mol": [{"product": "C[Si](C)(C)/C=C\\CC=N", "barrier": 67.1, "reaction_energy": 4.5, "error": 0.6, "type": "[1,3] hydrogen shift"}, {"product": "C[C@@H]1C=C[Si](C)(C)[C@@H]1N", "barrier": 104.8, "reaction_energy": -2.9, "error": 0.7}]}

{"reactant": "N/C=C\\C=C\\CO", "reactions_kcal_mol": [{"product": "N=C/C=C\\CCO", "barrier": 31.4, "reaction_energy": -1.0, "error": 0.5, "type": "[1,5] hydrogen shift"}, {"product": "C=C/C=C/C=N.O", "barrier": 52.4, "reaction_energy": 6.7, "error": 0.5, "type": "loss of water"}, {"product": "N[C@@H]1C=C[C@@H]1CO", "barrier": 55.3, "reaction_energy": 12.3, "error": 0.5, "type": "ring closure (ring of 4)"}, {"product": "C=C/C=C\\N.C=O", "barrier": 68.4, "reaction_energy": 19.8, "error": 2.1, "type": "loss of formaldehyde"}, {"product": "C=C=C/C=C\\N.O", "barrier": 81.5, "reaction_energy": 22.0, "error": 0.5, "type": "loss of water"}]}

{"reactant": "COC/C=C/C=C/N", "reactions_kcal_mol": [{"product": "COC[C@@H]1C=C[C@H]1N", "barrier": 39.0, "reaction_energy": 14.5, "error": 0.6, "type": "ring closure (ring of 4)"}, {"product": "C=CC/C=C/N.C=O", "barrier": 50.3, "reaction_energy": 14.8, "error": 0.6, "type": "loss of formaldehyde"}, {"product": "COC/C=C/CC=N", "barrier": 67.1, "reaction_energy": 3.9, "error": 0.6, "type": "[1,3] hydrogen shift"}, {"product": "C=C/C=C\\C=N.CO", "barrier": 72.2, "reaction_energy": 13.2, "error": 0.7, "type": "loss of methanol"}, {"product": "COC/C=C/[C-]=C/[NH3+]", "barrier": 74.9, "reaction_energy": 70.0, "error": 0.6, "type": "[1,3] hydrogen shift"}]}

{"reactant": "N/C=C\\C=C/[SiH3]", "reactions_kcal_mol": [{"product": "N=C/C=C\\C[SiH3]", "barrier": 25.1, "reaction_energy": -0.1, "error": 0.4, "type": "[1,5] hydrogen shift"}]}

{"reactant": "N/C=C/C=C/C(N)=O", "reactions_kcal_mol": [{"product": "NC(=O)[C@@H]1C=C[C@H]1N", "barrier": 38.3, "reaction_energy": 18.4, "error": 0.6, "type": "ring closure (ring of 4)"}, {"product": "N=CC/C=C/C(N)=O", "barrier": 66.9, "reaction_energy": 6.1, "error": 0.6, "type": "[1,3] hydrogen shift"}, {"product": "C=C/C=C/N.N=C=O", "barrier": 71.2, "reaction_energy": 20.6, "error": 0.6, "type": "loss of isocyanic acid"}, {"product": "N/C=C/CC1NC1=O", "barrier": 85.7, "reaction_energy": 40.8, "error": 0.6}]}